Calculated reaction energies (electronic energies, gas phase; products apart; from a machine-learned potential)

Reactant: [C-]#[N+]CCC(C)=O
Product: CC(=O)CCC#N
Reaction energy: -23.0 ± 0.5 kcal/mol

Reactant: [C-]#[N+]CCC(C)=O
Product: CC(=O)CC1C=N1
Reaction energy: +22.2 ± 0.5 kcal/mol

Reactant: [C-]#[N+]CCC(C)=O
Product: [C-]#[N+]CCC(=C)O
Reaction energy: +11.4 ± 0.5 kcal/mol

Reactant: [C-]#[N+]CCC(C)=O
Product: CC(=O)C1=NCC1
Reaction energy: +5.8 ± 0.5 kcal/mol

Reactant: [C-]#[N+]CCC(C)=O
Product: C#N.C=CC(C)=O
Reaction energy: +7.4 ± 0.5 kcal/mol

Reactant: [C-]#[N+]CCC(C)=O
Product: CC(=O)CC1=NC1
Reaction energy: +18.8 ± 0.5 kcal/mol

* * *

Reactant: [C-]#[N+]CCCl
Product: N#CCCCl
Reaction energy: -22.8 ± 0.3 kcal/mol

Reactant: [C-]#[N+]CCCl
Product: ClCC1C=N1
Reaction energy: +20.6 ± 0.4 kcal/mol

Reactant: [C-]#[N+]CCCl
Product: Cl.[C-]#[N+]C=C
Reaction energy: +17.4 ± 0.3 kcal/mol

Reactant: [C-]#[N+]CCCl
Product: C=C.N#CCl
Reaction energy: +16.0 ± 0.3 kcal/mol

Reactant: [C-]#[N+]CCCl
Product: C#N.C=CCl
Reaction energy: +7.7 ± 0.4 kcal/mol

Reactant: [C-]#[N+]CCCl
Product: ClCC1=NC1
Reaction energy: +19.9 ± 0.4 kcal/mol

* * *

Reactant: [C-]#[N+]CBr
Product: N#CCBr
Reaction energy: -22.8 ± 0.3 kcal/mol

Reactant: [C-]#[N+]CBr
Product: [CH2-][N+]#CBr
Reaction energy: +25.8 ± 0.3 kcal/mol

Reactant: [C-]#[N+]CBr
Product: BrC1C=N1
Reaction energy: +16.9 ± 0.3 kcal/mol

* * *

Reactant: [C-]#[N+]CF
Product: N#CCF
Reaction energy: -18.8 ± 0.3 kcal/mol

Reactant: [C-]#[N+]CF
Product: FC1C=N1
Reaction energy: +14.7 ± 0.3 kcal/mol

Reactant: [C-]#[N+]CF
Product: [CH2-][N+]#CF
Reaction energy: +31.4 ± 0.3 kcal/mol

* * *

Reactant: [C-]#[N+]CS
Product: N#CCS
Reaction energy: -22.8 ± 0.3 kcal/mol

Reactant: [C-]#[N+]CS
Product: C1=NCS1
Reaction energy: -4.5 ± 0.3 kcal/mol

Reactant: [C-]#[N+]CS
Product: SC1C=N1
Reaction energy: +18.2 ± 0.3 kcal/mol

Reactant: [C-]#[N+]CS
Product: C#N.C=S
Reaction energy: +6.6 ± 0.3 kcal/mol

Reactant: [C-]#[N+]CS
Product: C=N[C]S
Reaction energy: +19.7 ± 0.3 kcal/mol

* * *

Reactant: [C-]#[N+]Cc1ccc(C(F)(F)F)cc1
Product: N#CCc1ccc(C(F)(F)F)cc1
Reaction energy: -23.1 ± 0.9 kcal/mol

Reactant: [C-]#[N+]Cc1ccc(C(F)(F)F)cc1
Product: FC(F)(F)c1ccc(C2C=N2)cc1
Reaction energy: +17.7 ± 0.9 kcal/mol

Reactant: [C-]#[N+]Cc1ccc(C(F)(F)F)cc1
Product: FC(F)(F)c1ccc2c(c1)C=NC2
Reaction energy: -22.4 ± 0.9 kcal/mol

Reactant: [C-]#[N+]Cc1ccc(C(F)(F)F)cc1
Product: C=C1C=CC(C#N)(C(F)(F)F)C=C1
Reaction energy: +9.0 ± 0.9 kcal/mol

Reactant: [C-]#[N+]Cc1ccc(C(F)(F)F)cc1
Product: C=C1C=CC(C(F)(F)F)=CC1C#N
Reaction energy: +9.1 ± 0.9 kcal/mol

* * *

Reactant: [C-]#[N+]CCC
Product: CCCC#N
Reaction energy: -22.6 ± 0.3 kcal/mol

Reactant: [C-]#[N+]CCC
Product: CCC1C=N1
Reaction energy: +22.4 ± 0.3 kcal/mol

Reactant: [C-]#[N+]CCC
Product: C1=NCCC1
Reaction energy: -14.6 ± 0.3 kcal/mol

Reactant: [C-]#[N+]CCC
Product: C#[N+][CH2-].C=C
Reaction energy: +72.9 ± 0.3 kcal/mol

Reactant: [C-]#[N+]CCC
Product: C=CC.[C-]#[NH+]
Reaction energy: +23.8 ± 0.3 kcal/mol

Reactant: [C-]#[N+]CCC
Product: C#N.C=CC
Reaction energy: +8.6 ± 0.4 kcal/mol

Reactant: [C-]#[N+]CCC
Product: CCC1=NC1
Reaction energy: +17.3 ± 0.3 kcal/mol

* * *

Reactant: [C-]#[N+]CS(C)=O
Product: CSCN=C=O
Reaction energy: -46.6 ± 0.4 kcal/mol

Reactant: [C-]#[N+]CS(C)=O
Product: CS(=O)CC#N
Reaction energy: -23.8 ± 0.4 kcal/mol

Reactant: [C-]#[N+]CS(C)=O
Product: [C-]#[N+][CH-][S+](C)O
Reaction energy: +22.3 ± 0.4 kcal/mol

Reactant: [C-]#[N+]CS(C)=O
Product: [C-]#[N+]C[S+]([CH2-])O
Reaction energy: +28.7 ± 0.4 kcal/mol

Reactant: [C-]#[N+]CS(C)=O
Product: C#[N+][CH2-].C=S=O
Reaction energy: +57.2 ± 0.4 kcal/mol

Reactant: [C-]#[N+]CS(C)=O
Product: C=O.CSC#N
Reaction energy: -15.5 ± 0.4 kcal/mol

Reactant: [C-]#[N+]CS(C)=O
Product: CC#[N+]CS[O-]
Reaction energy: +34.0 ± 2.1 kcal/mol